Computed reactions, easiest found (gas phase, no zero-point energy; relative to separate molecules; from a machine-learned potential, ±0.9 kcal/mol)

reaction, barrier, reaction energy (kcal/mol)
C=C(OC)SS.O/N=C(\O)C=S -> COC1(SS)CSC=C(O)N1O | 12 | -20
C=C(OC)SS.O/N=C(\O)C=S -> COC1(SS)CN(O)C(O)=CS1 | 24 | -20
C=C(OC)SS.O/N=C(\O)C=S -> CO/C(=C/S/C=C(/O)NO)SS | 34 | -6